Calculated reaction energies (gas phase, no zero-point energy; reactants and products apart; closed-shell steps only)

Reactions of C=NCCSOCO

| product | reaction energy (kJ/mol) |
|---|---|
| C=NCCSO.C=O | 77 ± 2 |
| C=NCC=S.OCO | 39 ± 2 |
| C=NCCS.O=CO | -72 ± 2 |

Reactions of CCN(C)C(=S)CO

| product | reaction energy (kJ/mol) |
|---|---|
| CCN(C)C1(S)CO1 | 135 ± 3 |
| CC[NH+](C)C1([S-])CO1 | 188 ± 2 |
| C/N=C(\S)CO.C=C | 133 ± 2 |
| C/C=N\C.OCC=S | 154 ± 2 |
| CC[NH+](C)/C([S-])=C\O | 122 ± 2 |
| C=C.CNC(=S)CO | 87 ± 2 |

Reactions of B[C@@H](OCC)[C@H](N)CCS

| product | reaction energy (kJ/mol) |
|---|---|
| BCOCC.N=CCCS | 80 ± 3 |
| B[C@@H](O)[C@H](N)C[C@H](S)CC | -39 ± 3 |

Reactions of C=NC(N)(PCC)C(=C)C

| product | reaction energy (kJ/mol) |
|---|---|
| C=C(C)C(=N)PCC.C=N | 49 ± 3 |

Reactions of CC1(C)CC(N)=C1O

| product | reaction energy (kJ/mol) |
|---|---|
| C=C(N)C(O)=C(C)C | -37 ± 2 |
| CC(C)CC(N)=C=O | -13 ± 2 |
| CC(C)(C)C(O)=C=N | 29 ± 2 |

Reactions of C/N=C/OP

| product | reaction energy (kJ/mol) |
|---|---|
| CN(P)C=O | -54 ± 1 |
| CN=C=O.P | 21 ± 2 |

Reactions of NC1(N)SCC1P

| product | reaction energy (kJ/mol) |
|---|---|
| N=C(N)C(P)CS | -36 ± 2 |
| C=CP.NC(N)=S | 18 ± 2 |

Reactions of C=C(N)C(C)C.F[C@@H]1C[C@@H]1S

| product | reaction energy (kJ/mol) |
|---|---|
| CC(C)[C@](C)(N)[C@H]1[C@@H](F)[C@H]1S | -76 ± 3 |
| CC(C)[C@@H](N)CS[C@H]1C[C@H]1F | -75 ± 3 |